Calculated start, saddle point and product (electronic energies, gas phase; from a machine-learned potential, ±0.6 kcal/mol)

CC(C)(Br)C1=NNCC1 → CC(C)(Br)C1=CC[NH2+][N-]1 (hydrogen shift)

20
reactant, positions in Å
C -0.839 -1.951 0.280
C -0.096 -0.779 0.901
C -0.739 -0.320 2.193
Br 1.735 -1.433 1.344
C 0.097 0.324 -0.082
N -0.255 1.529 0.179
N -0.064 2.305 -0.968
C 0.923 1.613 -1.814
C 0.613 0.156 -1.490
H -1.849 -1.625 0.020
H -0.343 -2.308 -0.619
H -0.908 -2.773 0.989
H -0.787 -1.148 2.896
H -0.183 0.501 2.637
H -1.749 0.030 1.979
H 0.201 3.237 -0.685
H 0.781 1.873 -2.860
H 1.946 1.856 -1.512
H -0.184 -0.231 -2.131
H 1.472 -0.505 -1.561

20
transition state, 60.2 kcal/mol above the reactant
C -0.736 -2.030 0.302
C -0.005 -0.835 0.891
C -0.640 -0.364 2.183
Br 1.840 -1.437 1.326
C 0.136 0.256 -0.121
N -0.283 1.478 0.158
N -0.164 2.088 -1.121
C 1.073 1.557 -1.732
C 0.585 0.147 -1.473
H -1.755 -1.728 0.055
H -0.250 -2.387 -0.602
H -0.772 -2.841 1.028
H -0.658 -1.180 2.902
H -0.094 0.476 2.605
H -1.660 -0.040 1.980
H -0.336 3.086 -1.076
H 1.122 1.852 -2.777
H 1.956 1.871 -1.166
H -0.659 1.119 -1.804
H 1.070 -0.736 -1.860

20
product, 41.3 kcal/mol relative to the reactant
C -0.697 -2.083 0.279
C 0.026 -0.894 0.888
C -0.651 -0.428 2.164
Br 1.841 -1.518 1.399
C 0.194 0.205 -0.128
N -0.338 1.414 0.191
N -0.195 2.109 -1.098
C 0.955 1.504 -1.835
C 0.801 0.095 -1.351
H -1.701 -1.766 -0.009
H -0.182 -2.446 -0.607
H -0.774 -2.891 1.006
H -0.696 -1.252 2.873
H -0.117 0.405 2.611
H -1.662 -0.097 1.928
H -0.107 3.102 -0.922
H 0.841 1.689 -2.901
H 1.864 1.999 -1.467
H -1.046 1.927 -1.640
H 1.415 -0.724 -1.682

Changing bonds at start, saddle and product (Å; atoms numbered as listed): C9–H19 1.09, 1.61, 2.62; N7–H19 2.79, 1.28, 1.02